Isomers by computed energy, kJ/mol (gas phase, electronic energies; best shapes found; from a machine-learned potential)

CNC(O)C(C)(C)C#N < CN1CC(C)(C)C(=N)O1 < CN(O)CC(C)(C)C#N < CN1CC(C)(C)[C]NO1
0, 125 ± 3, 146 ± 3, 436 ± 3

---

C=NC(Cl)C(=O)NC < COC1=NCNC1Cl < COC1NCN=C1Cl < C=NC(Cl)C(=N)OC
0, 10 ± 2, 56 ± 2, 67 ± 2

---

C[C@@]12CPO[C@@H]1C2=O < CC1(C=O)[CH-][O+]=PC1 < C[C@@]12C[P-]O[C@@H]1C2=[OH+]
0, 35 ± 9, 136 ± 9

---

CB1CCC(C)CC1 < CB1CC[C@@H](C)[C@@H]1C < C=C(C)C(C)B(C)C < CBCC/C(C)=C/C < C=CC(C)CCBC < C=B[C@@H](C)[C@H](C)CC
0, 23 ± 2, 73 ± 2, 118 ± 2, 129 ± 2, 185 ± 2

---

N[C@@H]1C[C@H]2OC[C@@H](O1)C2=O < N[C@@H]1C[C@H]2OCOC2=CO1 < N/C=C/[C@H]1OCO[C@H]1C=O < N[C@H]1C[C@H]2OCO[C@@]12C=O < N[C@@]12C[C@H]3OCO[C@]31CO2
0, 43 ± 3, 64 ± 3, 71 ± 3, 123 ± 3

---

CN/C=C(/F)C#N < C=N/C=C(/F)C=N < CN=C=C(F)C=N < C=N[C]/C(F)=C\N < C[NH+]1[C-]=C(F)C=N1
0, 46 ± 2, 102 ± 2, 151 ± 2, 246 ± 2

---

CSC1(C)CCC(C)(C)C1 < CCCC(C)(C)CC(C)=S < C=C(C)CCC(C)(C)SC
0, 57 ± 3, 67 ± 3

---

CN1CCC(C(=O)O)C1 < C=C(CN(C)C)C(=O)O < CN(C)CC1(C)OC1=O < C=C(C[NH+]([CH2-])C)C(=O)O
0, 73 ± 3, 166 ± 3, 321 ± 3

---

CC#CC1=C(C)C=CC1 < CC#CC1=C(C)CC=C1 < CC#CC1=CCC=C1C
0, 5 ± 2, 6 ± 2

---

CNC1OC(=O)CP1 < C/N=C/PCC(=O)O < C/N=C\PCC(=O)O < C=NCPCC(=O)O < CN1CPCC(=O)O1 < CN1CP2CC2(O)O1
0, 10 ± 2, 28 ± 2, 31 ± 2, 142 ± 2, 251 ± 2